Retro-[4+2] cycloaddition, calculated (gas phase, electronic energies; products apart; closed-shell steps only; from a machine-learned potential, ±0.6 kcal/mol)

barrier, reaction energy in kcal/mol
- CN1C=CCCN1 → C=C/C=N/C.C=N: 42, 13
- CC1=CSCC(C)S1 → C=CC.CC(=S)C=S: 50, 42
- CC(=O)CC1CC=CCC1 → C=CC=C.C=CCC(C)=O: 69, 45
- COC[C@H]1CCC=C[C@H]1C → C=C/C=C/C.C=CCOC: 68, 43
- O=C1SCC(O)N=C1Cl → C=S.O=C=C(Cl)/N=C/O: 63, 53
- FC(F)C1CC=CCC1 → C=CC(F)F.C=CC=C: 68, 47
- N[C@H](F)[C@@]1(Br)OCOC=C1Cl → C=O.NC(F)/C(Br)=C(/Cl)C=O: 45, 25